Easiest reactions found, calculated (gas phase, no zero-point energy; products apart; ±0.6 kcal/mol)

Start: C=C1[C@H]2CC[C@]1(N)O2
1. C=C=C(N)CCC=O; Ea = 33.3 kcal/mol, ΔE 2.4 kcal/mol
2. C=C1C(=N)OC1CC; Ea = 89.9 kcal/mol, ΔE -9.0 kcal/mol
Start: O=C1C[C@](O)(Br)[C@H]1Br
1. Br.O=C1CC(=O)C1Br; Ea = 35.7 kcal/mol, ΔE 12.2 kcal/mol
2. O=C(Br)C/C(O)=C/Br; Ea = 37.8 kcal/mol, ΔE -11.2 kcal/mol
3. Br.O=C1CC(O)=C1Br; Ea = 41.1 kcal/mol, ΔE 12.4 kcal/mol
4. C=C(O)C(Br)C(=O)Br; Ea = 42.3 kcal/mol, ΔE -7.7 kcal/mol
5. Br.O=C1C=C(O)C1Br; Ea = 42.4 kcal/mol, ΔE 12.9 kcal/mol
6. O=C1[C@H](Br)C(O)[C@H]1Br; Ea = 67.0 kcal/mol, ΔE 3.5 kcal/mol